Loss of methanethiol, calculated barrier (electronic energies, gas phase; closed-shell steps only; from a machine-learned potential)

barrier in kJ/mol
CSC(O)(CF)NS>>CS.O=C(CF)NS  160 ± 2
CS[C@]1(O)OC[C@@]1(C)C(=O)O>>CC1(C(=O)O)COC1=O.CS  165 ± 3
CNC(C[SiH3])SC>>C/N=C\C[SiH3].CS  185 ± 2
CSC(O)(CF)NS>>CS.O/C(CF)=N/S  239 ± 2
CN/C(=C\CCS)N=C=O>>C=C/C(N=C=O)=N/C.CS  265 ± 3
CCP(C)C(C)SC>>C=CP(C)CC.CS  276 ± 9
C=C(C)CCSC>>C=CC(=C)C.CS  286 ± 2
CC[C@H](SC)[C@H](C)N>>C/C=C/C(C)N.CS  287 ± 3
CSC1(C)CC1=N>>C=C1CC1=N.CS  316 ± 9
CC(C)CSC(C)(P)CS>>CC(=P)SCC(C)C.CS  360 ± 3